Computed reactions, easiest found (electronic energies, gas phase; relative to separate molecules; products apart, ions in contact; closed-shell steps only; machine-learned potential)

Reactions of C=CN(C)CN.C=NC(C)(C)N

| product | barrier (kcal/mol) | reaction energy (kcal/mol) | kind |
|---|---|---|---|
| CN(CN)[C@@H]1CCN[C@@](C)(N)C1 | 78.0 ± 0.8 | -32.5 ± 0.8 |  |
| C=NC(C)(C)NCCN(C)CN | 91.3 ± 0.9 | -9.5 ± 0.8 | addition |

---

Reactions of FC1=CNNC1.O=CCC1CC1

| product | barrier (kcal/mol) | reaction energy (kcal/mol) | kind |
|---|---|---|---|
| O[C@@H](CC1CC1)[C@@]1(F)C=NNC1 | 24.1 ± 0.8 | -36.4 ± 0.8 | addition |
| FC1(O/C=C\C2CC2)CNNC1 | 37.7 ± 0.8 | -19.3 ± 0.8 | addition |
| O[C@@H](CC1CC1)[C@@H]1NNC=C1F | 38.9 ± 0.8 | -19.0 ± 0.8 | addition |

---

Reactions of C/C=N/C=C=S.CC#Cc1cn(O)ooo1

| product | barrier (kcal/mol) | reaction energy (kcal/mol) | kind |
|---|---|---|---|
| C/C=N/C=C1/SC2C(=C=C1C)OOON2O | 16.1 ± 1.1 | -33.5 ± 1.1 | [4+2] cycloaddition |
| C/C=N/C=C/[S-].C=C=C=C1C=[N+](O)OOO1 | 42.2 ± 2.3 | +22.7 ± 2.3 | hydrogen transfer between molecules |

---

Reactions of CCON(F)Br.COC1NC1=O

| product | barrier (kcal/mol) | reaction energy (kcal/mol) | kind |
|---|---|---|---|
| CCOC(=N)C(Br)OC.O=NF | 21.2 ± 0.9 | -66.3 ± 0.8 |  |

---

Reactions of ON1[SiH2]C2OC1=C(S)S2

| product | barrier (kcal/mol) | reaction energy (kcal/mol) | kind |
|---|---|---|---|
| [O-][N+]1=C2O[C@@H]([SiH2]1)S[C@@H]2S | 29.1 ± 0.6 | -8.2 ± 0.7 | [1,4] hydrogen shift |
| ON1[SiH2]C(S)OC1=C=S | 40.6 ± 0.7 | -9.2 ± 0.7 |  |
| O/N=C1/OC([SiH3])SC1=S | 47.0 ± 0.9 | -24.2 ± 0.7 |  |
| ON1[SiH2][C@@H]2O[C@H]1C(=S)S2 | 50.1 ± 0.8 | -42.4 ± 0.7 |  |

---

Reactions of FC1=C(F)C(P)CC1

| product | barrier (kcal/mol) | reaction energy (kcal/mol) | kind |
|---|---|---|---|
| FC1=CCCC1(F)P | 51.6 ± 0.6 | -2.3 ± 0.6 | [1,3] shift of a group |
| F[C@@H]1[C@@H]2CC[C@@]1(F)P2 | 55.0 ± 2.1 | -6.0 ± 0.6 |  |
| FC1=CCC=C1F.P | 56.2 ± 0.6 | +20.6 ± 0.6 |  |
| F[C@@H]1CC[C@H]2P[C@@]12F | 61.9 ± 2.1 | -4.9 ± 0.6 |  |
| CC/C(F)=C(/F)C=P | 86.0 ± 0.6 | +8.8 ± 0.6 |  |

---

Reactions of CC(C)P(CF)CCCS

| product | barrier (kcal/mol) | reaction energy (kcal/mol) | kind |
|---|---|---|---|
| C=P(F)(CCCS)C(C)C | 58.7 ± 0.7 | -15.0 ± 0.7 | [1,2] shift of a group |
| C=CC.FCPCCCS | 72.5 ± 2.1 | +26.3 ± 0.7 | loss of propene |
| C=CCP(CF)C(C)C.S | 72.9 ± 0.7 | +19.5 ± 0.7 | loss of hydrogen sulfide |
| C=S.CCP(CF)C(C)C | 89.8 ± 0.7 | +25.9 ± 0.7 |  |

---

Reactions of NC1=N[C@@H]2C[C@@H]2C1

| product | barrier (kcal/mol) | reaction energy (kcal/mol) | kind |
|---|---|---|---|
| N=C1C[C@H]2C[C@H]2N1 | 51.9 ± 0.5 | +2.0 ± 0.5 | [1,3] hydrogen shift |
| C=C/C=N\C(=C)N | 58.1 ± 0.6 | +16.7 ± 0.5 |  |
| NC1C=CCC=N1 | 62.5 ± 0.5 | +1.9 ± 0.5 |  |
| NC1CC=CC=N1 | 66.6 ± 0.7 | +0.4 ± 0.5 |  |
| CC1C=NC(=N)C1 | 69.3 ± 0.5 | -8.2 ± 0.5 |  |
| C[C@H]1C[C@H]1N=C=N | 94.8 ± 0.5 | +18.4 ± 0.5 |  |

---

Reactions of C=CO/C([O-])=C\C(F)F

| product | barrier (kcal/mol) | reaction energy (kcal/mol) | kind |
|---|---|---|---|
| C=COC(=O)/C=C/F.[F-] | 26.6 ± 0.6 | +18.8 ± 0.6 | dissociation |

---

Reactions of SCOC1=NCC[SiH2]1

| product | barrier (kcal/mol) | reaction energy (kcal/mol) | kind |
|---|---|---|---|
| [S-]COC1=[NH+]CC[SiH2]1 | 15.8 ± 0.6 | +15.2 ± 0.6 | [1,5] hydrogen shift |
| C=S.OC1=NCC[SiH2]1 | 49.2 ± 0.6 | +18.4 ± 0.6 |  |
| C1=N/CC[SiH2]SCO/1 | 61.0 ± 0.6 | -15.3 ± 0.6 |  |
| C=O.SC1=NCC[SiH2]1 | 70.0 ± 0.6 | +18.8 ± 0.6 | loss of formaldehyde |

---

Reactions of C=CC(OCC)[SiH2]CN

| product | barrier (kcal/mol) | reaction energy (kcal/mol) | kind |
|---|---|---|---|
| C/C=C\[SiH2]CN.CC=O | 45.0 ± 0.7 | -0.8 ± 0.6 | loss of acetaldehyde |
| C/C=C/[SiH2]CN.CC=O | 45.3 ± 0.7 | -1.8 ± 0.6 | loss of acetaldehyde |
| CCOC1CCNC[SiH2]1 | 53.3 ± 0.6 | -12.4 ± 0.6 |  |
| CCO[C@@H]1[C@H](C)[Si@H]1CN | 54.3 ± 0.6 | +10.3 ± 0.6 |  |
| CCO[C@@H]1[SiH2]CN[C@@H]1C | 59.5 ± 0.6 | -11.3 ± 0.6 |  |
| CCO[C@@H]1[SiH2]CN[C@H]1C | 60.4 ± 0.6 | -11.9 ± 0.6 |  |
| C=C.C=CC(O)[SiH2]CN | 70.3 ± 0.6 | +19.8 ± 0.6 | loss of ethylene |

---

Reactions of O=C=C1OCO1.[C-]#[N+]C[C]N=S

| product | barrier (kcal/mol) | reaction energy (kcal/mol) | kind |
|---|---|---|---|
| [C-]#[N+]C[C]/N=[S+]/C([O-])=C1OCO1 | 2.5 ± 0.8 | -7.9 ± 2.2 | addition |